Easiest reactions found, calculated (electronic energies, gas phase; closed-shell steps only; machine-learned potential)

reactant: C=C(C#CCF)/N=N\C
product: C=NN1C(=C)/C1=C\CF
barrier: 221 ± 3 kJ/mol
reaction energy: 36 ± 3 kJ/mol


reactant: C=C(C)C1(C)COCC1=C
product: C#CCOCC(C)=C(C)C
barrier: 271 ± 2 kJ/mol
reaction energy: 137 ± 2 kJ/mol

reactant: C=C(C)C1(C)COCC1=C
product: C[C@H]1CCC2=COC[C@@]21C
barrier: 282 ± 2 kJ/mol
reaction energy: -61 ± 2 kJ/mol

reactant: C=C(C)C1(C)COCC1=C
product: C=C(C)C(C)(C=O)C(=C)C
barrier: 323 ± 9 kJ/mol
reaction energy: -10 ± 2 kJ/mol

reactant: C=C(C)C1(C)COCC1=C
product: CC1=CC[C@H]2COC[C@]12C
barrier: 447 ± 2 kJ/mol
reaction energy: -22 ± 2 kJ/mol


reactant: CC[C@]12CNC[C@@]1(C)O2
product: CC/C=C/NCC(C)=O
barrier: 255 ± 3 kJ/mol
reaction energy: -21 ± 3 kJ/mol

reactant: CC[C@]12CNC[C@@]1(C)O2
product: C/C=C1/CNCC1(C)O
barrier: 261 ± 3 kJ/mol
reaction energy: -14 ± 3 kJ/mol

reactant: CC[C@]12CNC[C@@]1(C)O2
product: C=C1CNCC1(O)CC
barrier: 269 ± 3 kJ/mol
reaction energy: -10 ± 3 kJ/mol

reactant: CC[C@]12CNC[C@@]1(C)O2
product: C/C=C1\CNCC1(C)O
barrier: 269 ± 3 kJ/mol
reaction energy: -21 ± 3 kJ/mol

reactant: CC[C@]12CNC[C@@]1(C)O2
product: CCC1=CNCC1(C)O
barrier: 278 ± 3 kJ/mol
reaction energy: -43 ± 3 kJ/mol

reactant: CC[C@]12CNC[C@@]1(C)O2
product: C=C1CNCC1(C)OC
barrier: 441 ± 9 kJ/mol
reaction energy: 45 ± 3 kJ/mol

reactant: CC[C@]12CNC[C@@]1(C)O2
product: C=NC[C@@]1(C)O[C@@H]1CC
barrier: 479 ± 3 kJ/mol
reaction energy: 78 ± 3 kJ/mol